Calculated reactions, lowest barriers found (electronic energies, gas phase; relative to the pair in contact; products in contact; ±0.7 kcal/mol)

Reactant: O=C=NCCC(=O)O.[Br-]
Product: N#C[O-].O=C(O)CCBr
Reaction energy: 17.2 kcal/mol
Barrier: 32.5 kcal/mol

Reactant: O=C=NCCC(=O)O.[Br-]
Product: O=C=NCCBr.O=[C-]O
Reaction energy: 66.6 kcal/mol
Barrier: 72.9 kcal/mol

Reactant: NC(=O)CN=C=O.[Br-]
Product: N/C([O-])=N\CC(=O)Br
Reaction energy: 48.7 kcal/mol
Barrier: 54.9 kcal/mol

Reactant: NC(=O)CN=C=O.[Br-]
Product: N#C[O-].NC(=O)CBr
Reaction energy: 19.6 kcal/mol
Barrier: 75.0 kcal/mol

Reactant: O=C=NCCF.[Br-]
Product: [O-]/C(F)=N/CCBr
Reaction energy: 16.9 kcal/mol
Barrier: 34.1 kcal/mol

Reactant: O=C=NCCF.[Br-]
Product: FCCBr.N#C[O-]
Reaction energy: 18.4 kcal/mol
Barrier: 35.4 kcal/mol

Reactant: O=C=NCCF.[Br-]
Product: O=C=NCCBr.[F-]
Reaction energy: 30.8 kcal/mol
Barrier: 37.3 kcal/mol

Reactant: O=C=NCCF.[Br-]
Product: C=CN=C=O.F.[Br-]
Reaction energy: -3.8 kcal/mol
Barrier: 59.7 kcal/mol

Reactant: O=C=NCc1ccccc1.[Cl-]
Product: ClCc1ccccc1.N#C[O-]
Reaction energy: 11.6 kcal/mol
Barrier: 29.3 kcal/mol

Reactant: O=C=NCc1ccccc1.[Cl-]
Product: OC1=NC1c1ccccc1.[Cl-]
Reaction energy: 25.3 kcal/mol
Barrier: 49.3 kcal/mol